Calculated relative energies of isomers, kJ/mol (gas phase, no zero-point energy; best shapes found; from a machine-learned potential, ±3 kJ/mol)

isomer,energy
C[C@@]12CN=C[C@]1(S)CCO2,0
CC1=C(S)C(CC=O)NC1,27
C[C@@]12CN[C@@H](CCO1)C2=S,32
C[C@@H]1O[C@@]2(C)CN[C@@H]1C2=S,47
C=COC1(C)CNC=C1S,84

isomer,energy
COC1(C(=O)F)CS1,0
CO/C(=C/S)C(=O)F,4
COC(C=S)C(=O)F,30

isomer,energy
CC(OO)C(N)=O,0
CC(OO)C(=N)O,54
C[C@@H]1OO[C@]1(N)O,83

isomer,energy
CCOC(=S)NCCBr,0
CCO/C(S)=N\CCBr,78
CCO[C@@]1(S)NC[C@@H]1Br,132

isomer,energy
CCN/C=N/C(C)(N)CC#N,0
CCN/C=N/C1(C)CC(=N)N1,58
CCN[C]NC(C)(N)CC#N,97

isomer,energy
CC1=CC2NCSC2=C1C=O,0
C=NC1CC(C)=C(C=O)C1=S,33
C=NC1CC(=C)/C(=C\O)C1=S,74
C=NC1S/C1=C(\C=O)C(=C)C,153